Calculated reaction energies (gas phase, electronic energies; products apart; from a machine-learned potential, ±0.7 kcal/mol)

Start: COC(C)(CCS)C(=O)O

| product | reaction energy (kcal/mol) |
|---|---|
| COC1(C)CCSC1=O.O | 3.1 |
| COC1(C)CCSC1(O)O | 3.6 |
| C=O.CC(CCS)=C(O)O | 34.3 |
| C/C(=C\CS)C(=O)O.CO | 12.7 |
| C=CC(C)(OC)C(=O)O.S | 22.2 |
| COC(C)CCS.O=C=O | -7.5 |